Computed activation energies (gas phase, electronic energies; from a machine-learned potential, ±0.6 kcal/mol)

{"reactant": "CBCC(C)(F)CC", "reactions_kcal_mol": [{"product": "C=C(C)CC.CBF", "barrier": 10}, {"product": "CB1C[C@](C)(F)[C@H]1C.[H][H]", "barrier": 46, "type": "loss of hydrogen"}, {"product": "CB/C=C(\\C)CC.F", "barrier": 49, "type": "loss of hydrogen fluoride"}, {"product": "CCC(C)(F)B(C)C", "barrier": 61}, {"product": "CBC(C)C(C)(C)F", "barrier": 79}, {"product": "CBC(C)(CC)CF", "barrier": 82}, {"product": "CB/C=C(\\C)F.CC", "barrier": 95, "type": "loss of ethane"}]}